Lowest calculated barriers found (electronic energies, gas phase; relative to separate molecules; closed-shell steps only; machine-learned potential, ±0.8 kcal/mol)

# C=C/C(N)=C\C.N[C@]12CC[C@H]1O2
1. C=C[C-]([NH3+])[C@@H](C)[C@@]12CC[C@]1(N)O2; Ea = 66.3 kcal/mol; ΔE = 24.5 kcal/mol  (addition)